Calculated reactions, lowest barriers found (gas phase, no zero-point energy; products apart; machine-learned potential)

CC1(C)C=CC1(Cl)CN

| product | barrier (kJ/mol) | reaction energy (kJ/mol) | kind |
|---|---|---|---|
| CC(C)=C/C=C(/Cl)CN | 140 ± 3 | -45 ± 3 | ring opening |
| C=N.CC1(C)CC=C1Cl | 248 ± 3 | 91 ± 3 |  |
| CC1(C)[C@@H]2C[C@@]1(Cl)CN2 | 297 ± 9 | -24 ± 3 |  |
| C=N.CC1(C)C=CC1Cl | 450 ± 3 | 101 ± 3 |  |